[1,5] shift of a group, calculated (electronic energies, gas phase; closed-shell steps only)

(barrier, reaction energy; kcal/mol)
CCC(=C=CN=O)C(C)C → CCC#C/C=N\OC(C)C: 60.8 ± 0.7, -8.0 ± 0.7
COC1(C#N)NC=CN=C1C → COC1C=NC(C)=C(C#N)N1: 51.0 ± 2.2, -3.0 ± 0.8
OC[N+]#CC[SiH3] → C=C=NC[OH+][SiH3]: 38.0 ± 0.4, +16.1 ± 0.4
ClC12CCNC1=NC=N2 → ClC1=NC=NC12CCN2: 48.1 ± 0.7, +21.4 ± 0.6
CC1=C(Br)N(C)CC=N1 → CC1=NC(C)CN=C1Br: 55.5 ± 0.6, -13.1 ± 0.6
COC#CSC1=CSC1 → C[O+]=C=C1C/C(=C\[S-])S1: 48.9 ± 2.2, +22.2 ± 2.1
C[SiH2]C1C/C1=C/C=O → C[SiH2]O/C=C\C1=CC1: 30.8 ± 0.7, +2.4 ± 0.6
CN1C=NN=CC1 → CC1CN=CN=N1: 67.7 ± 0.5, +2.5 ± 0.5
C=C1C(C)=NPC1C → C/C(N=P)=C1\CC1C: 73.6 ± 0.6, +46.0 ± 0.6
CNSC1=C(Cl)N=CNS1 → CNC1N=C(Cl)C(=S)SN1: 33.5 ± 0.7, -14.6 ± 0.7
N=C=C/N=N\CO → C=N/N=C\C(=N)O: 22.7 ± 0.5, -35.9 ± 0.5
C/N=C/N(C)CSC → CN(C)/C=[N+](/C)C[S-]: 77.0 ± 0.6, +23.7 ± 0.6